Isomers by computed energy, kcal/mol (electronic energies, gas phase; best shapes found; machine-learned potential, ±0.6 kcal/mol)

CN(C=O)C(C)(O)C=S < CN(C=S)C(C)(O)C=O < CN1[C@H]2O[C@H](S2)[C@]1(C)O
0.0, 0.1, 24.1

O=C=CP1CC1CC=O < CC(CC=O)P=C=C=O < O=C=C=PCCCC=O < O=C/C=C\CP=C=CO < O=CCC1CP1C#CO
0.0, 9.0, 9.8, 20.2, 29.9

C#CCC(=O)F < O=C=C=CCF < C#CC(=O)CF < C#C/C(O)=C\F < O=C1C/C1=C\F < F/C=C1/C=CO1 < C=C1C(=O)C1F
0.0, 20.0, 20.3, 29.1, 32.9, 34.7, 39.7

C=C1S[C@@H]2C(=O)OC[C@H]12 < C#C[C@H]1COC(=O)[C@H]1S < C=C=CCOC(=O)C=S ≈ C#CC1COC(O)=C1S < C#CCCOC(=O)C=S < C#C[C@H]1CO[C@@]2(O)S[C@@H]12 < C#C[C@@H](C=O)[C@H](S)C=O < C#C[C@@H](CO)[C@@H]1SC1=O < C#CC(CO)C(S)=C=O < S/C=C1\OC=C=CCO1
0.0, 17.6, 36.0, 36.0, 36.7, 39.6, 40.5, 44.1, 48.8, 66.3